Lowest calculated barriers found (gas phase, no zero-point energy; relative to separate molecules; products apart, ions in contact; closed-shell steps only)

reaction, barrier, reaction energy (kcal/mol)
CCSC(CO)OC -> CCS.CO/C=C\O | 62.7 ± 0.6 | 20.8 ± 0.6
CCSC(CO)OC -> CCS.COCC=O | 68.2 ± 0.6 | 16.5 ± 0.6
CCSC(CO)OC -> CCS/C=C\O.CO | 69.9 ± 0.6 | 10.6 ± 0.6
CCSC(CO)OC -> C=C(OC)SCC.O | 73.4 ± 0.6 | 8.6 ± 0.6
CCSC(CO)OC -> CCSC.O=CCO | 75.6 ± 0.6 | 4.7 ± 0.6
C#CCC#[N+]CO -> C#CCC#N.C=[OH+] | 17.0 ± 0.5 | 2.0 ± 0.5
C#CCC#[N+]CO -> C#CC=C=NC[OH2+] | 43.5 ± 0.5 | 35.6 ± 0.5
C#CCC#[N+]CO -> C#CC/C=N\C=[OH+] | 58.7 ± 0.5 | -8.3 ± 0.5
C#CCC#[N+]CO -> C=NC1=CC(=[OH+])C1 | 102.6 ± 2.1 | -23.9 ± 0.5
BN(C)CC#N.C1=NCN[SiH2]1 -> BN(C)CC(=N)C1N=CN[SiH2]1 | 32.7 ± 0.8 | -21.1 ± 0.8
BN(C)CC#N.C1=NCN[SiH2]1 -> BN(C)C/C=N/[SiH]1C=NCN1 | 35.2 ± 0.8 | -26.8 ± 0.8
BN(C)CC#N.C1=NCN[SiH2]1 -> BN(C)C/C=N/C1N=CN[SiH2]1 | 35.4 ± 0.8 | -12.9 ± 0.8
CP(C)(=O)Cc1ccc([N+](=O)[O-])cc1 -> CP(C)(=O)Cc1ccc(ON=O)cc1 | 65.2 ± 1.0 | 2.1 ± 1.0
CP(C)(=O)Cc1ccc([N+](=O)[O-])cc1 -> C=P1(C)CC2C=CC([N+](=O)[O-])=CC2O1 | 105.2 ± 1.0 | 66.2 ± 1.0